CP(C)CC(=O)Cl with 10 partners: lowest calculated barriers found (gas phase, electronic energies; relative to separate molecules; products apart, ions in contact; machine-learned potential, ±3 kJ/mol)

| partner | products | barrier (kJ/mol) | reaction energy (kJ/mol) |
|---|---|---|---|
| hydrazine | CP(C)CC(=O)[NH2+]N.[Cl-] | 23 | 9 |
| dimethylborane | CB(C)OC(Cl)CP(C)C | 51 | -192 |
| acetic acid | CC(=O)OC(O)(Cl)CP(C)C | 81 | 8 |
| formic acid | CP(C)CC(O)(Cl)OC=O | 82 | 2 |
| hydrogen bromide | CP(C)CC(=O)Br.Cl | 84 | -6 |
| hydrogen fluoride | CP(C)CC(=O)F.Cl | 101 | -7 |
| pyrrole | CP(C)C[C@@]1(Cl)O[C@@H]2C=C[C@H]1N2 | 140 | 97 |
| 1-methoxybutadiene | CO[C@@H]1C=CCO[C@]1(Cl)CP(C)C | 141 | -40 |
| silane | CP(C)CC=O.[SiH3]Cl | 150 | -99 |
| formonitrile oxide | C#N.CP(C)(=O)CC(=O)Cl | 176 | -345 |